Computed barriers for different R in [R]COCOC with chloride (substitution at carbon) (electronic energies, gas phase; relative to the pair in contact; lowest routes found; ±3 kJ/mol)

R = carbamoyl: COCOCC(N)=O.[Cl-] → COCCl.NC(=O)C[O-]

barrier, kJ/mol
COCOCC(N)=O.[Cl-] → COCCl.NC(=O)C[O-]: 173
C=CCOCOC.[Cl-] → C=CC[O-].COCCl: 183
COCOCSC.[Cl-] → COCCl.CSC[O-]: 191
COCOCCC(=O)O.[Cl-] → COCCl.O=C(O)CC[O-]: 196
COCOCC1CC1.[Cl-] → COCCl.[O-]CC1CC1: 200